Calculated relative energies of isomers, kJ/mol (gas phase, no zero-point energy; best shapes found)

| isomer | energy |
|---|---|
| CCNCNC=O | 0 |
| OC1CCNCN1 | 25 ± 2 |
| NCNCCC=O | 67 ± 2 |
| C=NCCC(N)O | 78 ± 2 |
| C=NC(O)CCN | 81 ± 2 |

| isomer | energy |
|---|---|
| Cl[C@]12CN[C@H]1CPC2 | 0 |
| CC1=NCC1(Cl)CP | 60 ± 2 |
| C=C1NCC1(Cl)CP | 87 ± 2 |
| PCC1=C(CCl)NC1 | 111 ± 2 |

| isomer | energy |
|---|---|
| [BH3-]/[O+]=C/CC#N | 0 |
| [BH3-][OH+]/C=C\C#N | 23 ± 2 |
| [BH3-][OH+]/C=C/C#N | 34 ± 2 |
| [BH3-]O/C=C/C#[NH+] | 50 ± 2 |
| [BH3-]O/C=C\C#[NH+] | 53 ± 2 |

| isomer | energy |
|---|---|
| CC1(F)CCCC1=N | 0 |
| C=C1NCCC1(C)F | 29 ± 2 |
| C=CC(C)(F)C(C)=N | 67 ± 2 |
| C=CC(C)(F)C(=C)N | 85 ± 2 |

| isomer | energy |
|---|---|
| C/C(Cl)=N/C(S)C=O | 0 |
| C/C(Cl)=N/C(S)=C/O | 13 ± 2 |
| C[C@]1(Cl)N=C(S)[C@H]1O | 38 ± 2 |
| C[C@H](Cl)N1C(=S)[C@@H]1O | 97 ± 2 |
| C/C(Cl)=[NH+]/C([S-])=C/O | 104 ± 2 |
| CC(Cl)/N=C(\[S-])C=[OH+] | 162 ± 9 |

| isomer | energy |
|---|---|
| CC(CCl)/C(C=O)=N\F | 0 |
| C[C@H](CCl)C1=NO[C@@H]1F | 25 ± 3 |
| C[C@H](CCl)C1=NO[C@H]1F | 26 ± 3 |
| CC(CCl)C1=CON1F | 251 ± 3 |

| isomer | energy |
|---|---|
| COC(=O)/C=C(\C)F | 0 |
| C=C(F)C(C)OC=O | 30 ± 2 |
| COC1C=C(F)CO1 | 116 ± 2 |
| COC1CC(F)=CO1 | 119 ± 2 |
| C=C(F)C(=O)COC | 125 ± 2 |
| C=C(F)C(C=O)OC | 142 ± 2 |
| C=C(F)[C@H]1O[C@@H]1OC | 196 ± 2 |

| isomer | energy |
|---|---|
| CC1C=[O+]C1 | 0 |
| C=C[CH+]CO | 20 ± 1 |
| C=[O+]/C=C/C | 28 ± 1 |
| C=[O+]/C=C\C | 30 ± 1 |
| CCC1=[O+]C1 | 45 ± 1 |
| C=CC1C[OH+]1 | 45 ± 1 |
| CCC1C=[O+]1 | 90 ± 1 |
| C[CH+]C1CO1 | 98 ± 1 |
| C[C@H]1[C@H]2C[O+]12 | 100 ± 1 |

| isomer | energy |
|---|---|
| C=N/C=C(\C)C(F)Cl | 0 |
| C/N=C/C(F)=C(\C)Cl | 7 ± 2 |
| C/N=C/C(C)=C(\F)Cl | 21 ± 2 |
| CC1=CN(C)C1(F)Cl | 60 ± 2 |

| isomer | energy |
|---|---|
| BNC(O)N=C | 0 |
| BN/C=N\CO | 1 ± 2 |
| OC[N+]1=CN[BH2-]1 | 11 ± 2 |
| [BH3-]/[NH+]=C\N=C\O | 66 ± 2 |